Calculated barriers (electronic energies, gas phase; relative to separate molecules; closed-shell steps only; from a machine-learned potential, ±3 kJ/mol)

C=CC(N)(O)F.O=C=C1N=N1
1. N[C@](O)(F)[C@@H]1CC2(N=N2)C1=O; barrier 61 kJ/mol
2. N[C@](O)(F)[C@H]1CC(=O)C2=NN21; barrier 66 kJ/mol
3. N[C@](O)(F)[C@@H]1CN2N=C2C1=O; barrier 70 kJ/mol
4. C=CC(O)(F)NC(=O)C1=NN1; barrier 147 kJ/mol
5. C=C(C(=O)C1=NN1)C(N)(O)F; barrier 183 kJ/mol
ClCC1=CCSCO1
1. C=CC(=O)CCl.C=S; barrier 155 kJ/mol
2. C=C1C=CSCO1.Cl; barrier 252 kJ/mol
3. C=CC(CCl)OC=S; barrier 293 kJ/mol
C#C/C(C=N)=C(/Br)NC
1. C=C=C(C=N)/C(Br)=N/C; barrier 172 kJ/mol
C=C(N)/C(Cl)=C(/C)Br
1. CC(=N)/C(Cl)=C(/C)Br; barrier 268 kJ/mol
2. Br.C=C=C(Cl)C(=C)N; barrier 305 kJ/mol
3. C=C(Br)/C(Cl)=C(/C)N; barrier 328 kJ/mol